Easiest reactions found, calculated (gas phase, electronic energies; reactants and products apart; closed-shell steps only; from a machine-learned potential)

product, reaction energy, barrier (kJ/mol)

Start: C#CC(CC)N(N)F
C#CC(CC)N=N.F	-94 ± 2	92 ± 2  (loss of hydrogen fluoride)
C#C/C(CC)=N\N.F	-143 ± 2	94 ± 2  (loss of hydrogen fluoride)
Start: C/C=C/CSC(C)N
C/C=C/CS.C=CN	92 ± 2	235 ± 2
C[C@@H]1CCS[C@H](C)N1	-61 ± 2	242 ± 2
CC[C@@H]1CS[C@@H](C)N1	-60 ± 2	261 ± 2
Start: CC1=C=C(F)C[C@@H](C)[C@H]1F
C/C=C\F.C=C(F)C#CC	80 ± 3	217 ± 3  (retro-[4+2] cycloaddition)
CC1=C(F)C(C)CC#C1.F	115 ± 3	327 ± 3  (loss of hydrogen fluoride)
Start: CC[C@@H](C)CN[C@H](C)CC
C=NC(C)CC.CCCC	71 ± 3	444 ± 3
Start: CCC1=C(CN)CP1O
C=C(CN)/C(CC)=P/O	20 ± 3	84 ± 3  (ring opening)
CC/C(P=O)=C(/C)CN	-2 ± 3	263 ± 3
CC[C@@H]1P(O)C[C@]12CN2	54 ± 3	345 ± 3
Start: C/C(F)=C\CF
C=CC(=C)F.F	43 ± 2	242 ± 2  (loss of hydrogen fluoride)
C=CC(C)(F)F	-37 ± 2	249 ± 2  ([1,3] shift of a group)
C=C=CCF.F	116 ± 2	314 ± 2  (loss of hydrogen fluoride)
CC#CCF.F	111 ± 2	316 ± 2  (loss of hydrogen fluoride)
C=C=C(C)F.F	113 ± 2	319 ± 2  (loss of hydrogen fluoride)
Start: O=c1cccco1.OCC#CCl
O=C1O[C@@H]2C=C[C@H]1C(CO)=C2Cl	-189 ± 4	88 ± 4  ([4+2] cycloaddition)
O=C1O[C@@H]2C=C[C@H]1C(Cl)=C2CO	-189 ± 4	98 ± 4  ([4+2] cycloaddition)
O=C1CC(C(Cl)=C=CO)C=CO1	-106 ± 4	132 ± 4  (addition)
O=C1C=CC(C(Cl)=C=CO)CO1	-96 ± 4	155 ± 4  (addition)
Start: N#CC(N)(N=C=O)[NH+]=[SiH-]
N#C[C-](N)[N+]#[SiH].N=C=O	24 ± 3	144 ± 3  (loss of isocyanic acid)